Calculated reactions (electronic energies, gas phase; relative to separate molecules; from a machine-learned potential, ±0.03 eV)

Start: BrC12C=C1N2.CNOC(O)O
1. CNO[C@@H](O)O[C@H]1[C-]2[NH2+][C@]21Br; Ea = 1.38 eV

* * *

Start: CN[C@@]12N=N/C(=N/OC)[C@@H]1O2
1. C/N=C1N=N/C(=N/OC)C\1O; Ea = 0.93 eV

* * *

Start: C1=C[C@H]2C[C@@H]1S2.CC(=O)C(O)Br
1. CC(=O)[C@@H](Br)O[C@H]1C[C@@H]2C[C@H]1S2; Ea = 1.96 eV

* * *

Start: N#CC[C@@H]1C(=O)OC[C@H]1C(N)=O
1. N#CC[C@@H]1C(=O)OC[C@H]1C(=N)O; Ea = 2.23 eV
2. N#CC[C@H]1[C@H]2CO[C@]1(O)NC2=O; Ea = 3.01 eV
3. N#CC[C@H](C=O)[C@@H](C=O)C(N)=O; Ea = 3.55 eV
4. N#CCC1=C(O)OCC1C(N)=O; Ea = 3.57 eV
5. N#CCC1CCOC1=O.N=C=O; Ea = 3.83 eV
6. N=C=C[C@@H]1C(=O)OC[C@H]1C(N)=O; Ea = 4.26 eV

* * *

Start: C=C[C@@H](C)[C@@]1(O)CC=C(C)O1
1. C=CC(C)C(=O)CCC(C)=O; Ea = 1.63 eV
2. C=CC(C)C(=O)C/C=C(/C)O; Ea = 1.90 eV
3. C[C@@H]1CC[C@]2(C)C=C[C@@]1(O)O2; Ea = 2.24 eV

* * *

Start: NCC1COC(=O)C1
1. O=C1CC(CO)CN1; Ea = 1.95 eV
2. O[C@@]12C[C@@H](CN1)CO2; Ea = 2.52 eV
3. NCC1C=C(O)OC1; Ea = 3.38 eV
4. NCC(C=C=O)CO; Ea = 3.50 eV
5. NCC(C=O)CC=O; Ea = 3.54 eV
6. CC1CNC(=O)OC1; Ea = 3.64 eV
7. C=C(CN)CC(=O)O; Ea = 3.70 eV
8. C=N.O=C1CCCO1; Ea = 4.66 eV